Calculated reactions, lowest barriers found (gas phase, no zero-point energy; reactants and products apart; closed-shell steps only; from a machine-learned potential, ±0.03 eV)

reactant: C=C(C)/C=C/OPCC
product: CCPOC1C=C(C)C1
barrier: 1.76 eV
reaction energy: 0.46 eV

reactant: C=C(C)/C=C/OPCC
product: C#CC(=C)C.CCPO
barrier: 3.73 eV
reaction energy: 1.29 eV


reactant: COCC(Cl)CC(C)=O
product: COC/C=C/C(C)=O.Cl
barrier: 2.44 eV
reaction energy: 0.78 eV

reactant: COCC(Cl)CC(C)=O
product: COC(CCl)CC(C)=O
barrier: 2.48 eV
reaction energy: -0.04 eV

reactant: COCC(Cl)CC(C)=O
product: CO/C=C/CC(C)=O.Cl
barrier: 2.56 eV
reaction energy: 0.67 eV

reactant: COCC(Cl)CC(C)=O
product: COCC(Cl)/C=C(\C)O
barrier: 2.99 eV
reaction energy: 0.52 eV

reactant: COCC(Cl)CC(C)=O
product: C=C(O)CC(Cl)COC
barrier: 3.03 eV
reaction energy: 0.48 eV

reactant: COCC(Cl)CC(C)=O
product: C=C(Cl)CC(C)=O.CO
barrier: 3.08 eV
reaction energy: 0.77 eV

reactant: COCC(Cl)CC(C)=O
product: CO[C@H]1[C@H](Cl)C[C@@]1(C)O
barrier: 3.92 eV
reaction energy: 0.49 eV


reactant: CCC(CC)/C(C)=N/O
product: C=C.CC/C=C(/C)NO
barrier: 2.82 eV
reaction energy: 1.79 eV

reactant: CCC(CC)/C(C)=N/O
product: C=C([N-][OH2+])C(CC)CC
barrier: 2.83 eV
reaction energy: 2.74 eV

reactant: CCC(CC)/C(C)=N/O
product: C.CCC(C#[N+][O-])CC
barrier: 3.32 eV
reaction energy: 1.26 eV

reactant: CCC(CC)/C(C)=N/O
product: CCC(CC)C(C)N=O
barrier: 3.78 eV
reaction energy: 0.87 eV

reactant: CCC(CC)/C(C)=N/O
product: CCC(C#N)CC.CO
barrier: 4.41 eV
reaction energy: -0.65 eV


reactant: CC(=O)SS.NOC1=C2CC21
product: CC(=O)SSC1CC=C1ON
barrier: -0.03 eV
reaction energy: -3.22 eV

reactant: CC(=O)SS.NOC1=C2CC21
product: C[C@](O)(NOC1=C2C[C@H]21)SS
barrier: 1.68 eV
reaction energy: -0.17 eV


reactant: COC(=O)CC(Cl)CC(C)=O
product: COC1=C[C@H](Cl)C[C@](C)(O)O1
barrier: 1.97 eV
reaction energy: 0.78 eV

reactant: COC(=O)CC(Cl)CC(C)=O
product: CO[C@]1(O)C[C@@H](Cl)C=C(C)O1
barrier: 1.99 eV
reaction energy: 0.64 eV

reactant: COC(=O)CC(Cl)CC(C)=O
product: COC(=O)/C=C/CC(C)=O.Cl
barrier: 2.46 eV
reaction energy: 0.84 eV

reactant: COC(=O)CC(Cl)CC(C)=O
product: COC(=O)C/C=C/C(C)=O.Cl
barrier: 2.50 eV
reaction energy: 0.80 eV

reactant: COC(=O)CC(Cl)CC(C)=O
product: C=C(O)CC(Cl)CC(=O)OC
barrier: 3.07 eV
reaction energy: 0.52 eV


reactant: CC(Cl)c1ccco1.c1ccoc1
product: C[C@H](Cl)[C@]12C=C[C@H](O1)[C@@H]1OC=C[C@@H]12
barrier: 1.26 eV
reaction energy: -0.06 eV

reactant: CC(Cl)c1ccco1.c1ccoc1
product: C[C@H](Cl)C1=C[C@@H]2[C@H](O1)[C@H]1C=C[C@@H]2O1
barrier: 1.35 eV
reaction energy: 0.04 eV

reactant: CC(Cl)c1ccco1.c1ccoc1
product: C[C@H](Cl)[C@]12OC=C[C@H]1[C@H]1C=C[C@@H]2O1
barrier: 1.46 eV
reaction energy: 0.05 eV